Easiest calculated reactions found for COC(=O)/C=C/OC(F)(F)F, by partner (electronic energies, gas phase; relative to separate molecules; closed-shell steps only; from a machine-learned potential, ±0.9 kcal/mol)

| partner | products | barrier (kcal/mol) | reaction energy (kcal/mol) |
|---|---|---|---|
| borane | BC(CC(=O)OC)OC(F)(F)F | 0.3 | -31.1 |
| methylborane | CBC(CC(=O)OC)OC(F)(F)F | 4.7 | -31.9 |
| formonitrile oxide | COC(=O)[C@H]1C=NO[C@@H]1OC(F)(F)F | 14.2 | -46.3 |
| formic acid | COC(O)(/C=C/OC(F)(F)F)OC=O | 18.6 | 7.9 |
| isoprene | COC(=O)[C@H]1CC=C(C)C[C@@H]1OC(F)(F)F | 19.2 | -45.5 |
| hydrogen bromide | COC(O)(Br)/C=C/OC(F)(F)F | 19.4 | 8.4 |
| hydrogen fluoride | COC(O)(F)/C=C/OC(F)(F)F | 33.0 | 5.4 |
| hydroxylamine | COC(=O)CC(NO)OC(F)(F)F | 37.1 | -24.4 |
| silane | COC(/C=C/OC(F)(F)F)O[SiH3] | 43.0 | -19.4 |
| imidazole | CO/C(O)=C/C(OC(F)(F)F)c1ncc[nH]1 | 45.2 | -5.2 |
| dimethylamine | CO/C(O)=C\C(OC(F)(F)F)N(C)C | 49.3 | 2.9 |
| trimethylphosphine | COC(O)(/C=C/OC(F)(F)F)CP(C)C | 80.2 | 6.4 |